Easiest reactions found, calculated (gas phase, electronic energies; products apart; from a machine-learned potential)

{
 "reactant": "COC(=N)C1=CNOCC1",
 "reactions_kj_mol": [
  {
   "product": "C=C(C=N)C(=N)OC.C=O",
   "barrier": 124,
   "reaction_energy": -2,
   "error": 3,
   "type": "retro-[4+2] cycloaddition"
  },
  {
   "product": "COC(=N)/C(C=N)=C/CO",
   "barrier": 229,
   "reaction_energy": -85,
   "error": 9
  }
 ]
}